Calculated reactions and barriers (gas phase, no zero-point energy; products apart; closed-shell steps only; ±0.6 kcal/mol)

CCS[B:1](CNC)[CH2:2][NH2:3] → CCS[BH-:1](CNC)[NH+:3]=[CH2:2] (rearrangement): broken B1–C2, N3–H4; formed B1–N3, B1–H4; barrier 60 kcal/mol   energy change 7 kcal/mol

CNCB(C[NH2:3])[S:2][CH2:1]C → CNC[B-](C[NH2+:3][CH2:1]C)=[S:2] ([1,4] shift of a group): broken C1–S2; formed C1–N3; barrier 61 kcal/mol   energy change 5 kcal/mol

CN[CH2:3]B(CN)[S:2][CH2:1]C → C/[NH+]=[CH:3]/[B-](CN)=[S:2].C[CH3:1] (loss of ethane): broken C1–S2, C3–H4; formed C1–H4; barrier 72 kcal/mol   energy change 15 kcal/mol